Calculated start, saddle point and product (electronic energies, gas phase; from a machine-learned potential, ±0.4 kcal/mol)

FC1N=CCN1 → C1=NC=NC1.F (loss of hydrogen fluoride)

11
reactant, positions in Å
F -1.480 -1.560 0.204
C -1.035 -0.323 0.684
N -1.263 0.645 -0.376
C -0.130 0.854 -0.922
C 1.018 0.133 -0.281
N 0.368 -0.326 0.936
H -1.631 -0.122 1.568
H -0.031 1.504 -1.781
H 1.856 0.797 -0.068
H 1.370 -0.667 -0.940
H 0.700 -1.202 1.307

11
transition state, 40.0 kcal/mol above the reactant
F -0.916 -2.185 0.609
C -0.968 -0.020 0.731
N -1.268 0.805 -0.355
C -0.144 0.947 -0.970
C 0.980 0.229 -0.306
N 0.318 -0.248 0.890
H -1.713 -0.334 1.437
H -0.053 1.549 -1.862
H 1.832 0.874 -0.094
H 1.313 -0.621 -0.906
H 0.363 -1.263 1.154

11
product, -4.6 kcal/mol relative to the reactant
F 0.926 -2.468 1.949
C -1.208 0.137 0.525
N -1.380 1.164 -0.438
C -0.258 1.180 -1.069
C 0.690 0.160 -0.537
N -0.076 -0.467 0.528
H -2.008 -0.103 1.207
H -0.065 1.865 -1.882
H 1.607 0.601 -0.139
H 0.980 -0.582 -1.283
H 0.535 -1.755 1.468

Bond lengths, start to saddle to product (Å; atoms in order): F1–C2 1.40, 2.17, 3.66; N6–H11 1.01, 1.05, 1.71; F1–H11 2.47, 1.67, 0.94